Calculated reactions, lowest barriers found (gas phase, no zero-point energy; reactants and products apart; closed-shell steps only)

**C[C@]1(O)O[C@H]1S.OC#CN1CS1**

| product | barrier (eV) | reaction energy (eV) | kind |
|---|---|---|---|
| CC(=O)C(O)S.O=C=CN1CS1 | 0.19 ± 0.04 | -2.22 ± 0.04 |  |

* * *

**C#C[C@H]([C@@H](C)S)C(C)(C)N**

| product | barrier (eV) | reaction energy (eV) | kind |
|---|---|---|---|
| C=C=CC(C)S.CC(C)=N | 2.18 ± 0.03 | +0.63 ± 0.03 |  |
| C=C=CC(C)(C)N.C=CS | 2.54 ± 0.03 | +1.02 ± 0.03 |  |
| C=C1S[C@H](C)[C@@H]1C(C)(C)N | 3.03 ± 0.09 | -0.69 ± 0.03 |  |
| C=C1[C@@H](C(C)(C)N)[C@@]1(C)S | 4.42 ± 0.03 | +0.11 ± 0.03 |  |

* * *

**C[C@H]1NC[C@@](C)(ON)[C@@H]1C**

| product | barrier (eV) | reaction energy (eV) | kind |
|---|---|---|---|
| C/C=N\CC(C)(CC)ON | 4.75 ± 0.03 | +0.57 ± 0.03 |  |

* * *

**C=C1NC1/C=C(/C)N**

| product | barrier (eV) | reaction energy (eV) | kind |
|---|---|---|---|
| C=C(N)/C=C\C(C)=N | 0.96 ± 0.09 | -1.18 ± 0.02 |  |
| C=C(N)/C=C/C(C)=N | 1.48 ± 0.02 | -1.33 ± 0.02 |  |